Computed reactions, easiest found (gas phase, electronic energies; reactants and products apart; closed-shell steps only)

reactant: NSC(=O)CCCl
product: O=C(CCCl)[NH2+][S-]
barrier: 144 ± 2 kJ/mol
reaction energy: 94 ± 2 kJ/mol

reactant: NSC(=O)CCCl
product: C=CC(=O)SN.Cl
barrier: 254 ± 2 kJ/mol
reaction energy: 75 ± 2 kJ/mol

reactant: NSC(=O)CCCl
product: NS/C(O)=C\CCl
barrier: 294 ± 2 kJ/mol
reaction energy: 84 ± 2 kJ/mol

reactant: NSC(=O)CCCl
product: NS/C(O)=C/CCl
barrier: 305 ± 2 kJ/mol
reaction energy: 67 ± 2 kJ/mol

reactant: NSC(=O)CCCl
product: NS.O=C=CCCl
barrier: 318 ± 2 kJ/mol
reaction energy: 162 ± 2 kJ/mol

reactant: NSC(=O)CCCl
product: CCCl.N=S.[C-]#[O+]
barrier: 321 ± 2 kJ/mol
reaction energy: 214 ± 9 kJ/mol

reactant: NSC(=O)CCCl
product: NSCCCl.[C-]#[O+]
barrier: 325 ± 2 kJ/mol
reaction energy: 53 ± 2 kJ/mol

reactant: NSC(=O)CCCl
product: NSC1(Cl)CCO1
barrier: 346 ± 2 kJ/mol
reaction energy: 121 ± 2 kJ/mol

reactant: NSC(=O)CCCl
product: NS[C@]1(O)C[C@@H]1Cl
barrier: 358 ± 9 kJ/mol
reaction energy: 126 ± 2 kJ/mol

reactant: CCC(Br)C(Cl)Cl
product: Br.C/C=C/C(Cl)Cl
barrier: 240 ± 2 kJ/mol
reaction energy: 83 ± 2 kJ/mol

reactant: CCC(Br)C(Cl)Cl
product: Br.CCC=C(Cl)Cl
barrier: 258 ± 2 kJ/mol
reaction energy: 88 ± 2 kJ/mol

reactant: CCC(Br)C(Cl)Cl
product: CC/C(Br)=C\Cl.Cl
barrier: 262 ± 2 kJ/mol
reaction energy: 68 ± 2 kJ/mol

reactant: CCC(Br)C(Cl)Cl
product: CC(CBr)C(Cl)Cl
barrier: 303 ± 2 kJ/mol
reaction energy: -7 ± 2 kJ/mol

reactant: CCC(Br)C(Cl)Cl
product: Cl.Cl[C@H]1CC[C@H]1Br
barrier: 364 ± 2 kJ/mol
reaction energy: 84 ± 2 kJ/mol

reactant: C/C=C/C(=S)C(O)Cl
product: C[C@H]1C=C([C@H](O)Cl)S1
barrier: 131 ± 2 kJ/mol
reaction energy: 30 ± 2 kJ/mol

reactant: C/C=C/C(=S)C(O)Cl
product: C/C=C/C(=S)C=O.Cl
barrier: 147 ± 2 kJ/mol
reaction energy: 50 ± 2 kJ/mol

reactant: C/C=C/C(=S)C(O)Cl
product: C=C/C=C(\S)C(O)Cl
barrier: 221 ± 2 kJ/mol
reaction energy: 16 ± 2 kJ/mol

reactant: C/C=C/C(=S)C(O)Cl
product: CCC=C=S.O=CCl
barrier: 258 ± 2 kJ/mol
reaction energy: 87 ± 2 kJ/mol

reactant: C/C=C/C(=S)C(O)Cl
product: C/C=C/C(S)=C(\O)Cl
barrier: 278 ± 9 kJ/mol
reaction energy: 23 ± 2 kJ/mol

reactant: C/C=C/C(=S)C(O)Cl
product: CC=C=C(S)C(O)Cl
barrier: 286 ± 2 kJ/mol
reaction energy: 75 ± 2 kJ/mol

reactant: C/C=C/C(=S)C(O)Cl
product: C=C/C=C(/S)C(O)Cl
barrier: 289 ± 2 kJ/mol
reaction energy: 31 ± 2 kJ/mol

reactant: SP1C=CCC1
product: C1=CCP=C1.S
barrier: 204 ± 2 kJ/mol
reaction energy: 119 ± 2 kJ/mol

reactant: SP1C=CCC1
product: C1CC2SP2C1
barrier: 219 ± 2 kJ/mol
reaction energy: -27 ± 2 kJ/mol

reactant: SP1C=CCC1
product: SC1C=PCC1
barrier: 220 ± 2 kJ/mol
reaction energy: 64 ± 2 kJ/mol

reactant: SP1C=CCC1
product: C=CCCP=S
barrier: 234 ± 2 kJ/mol
reaction energy: 70 ± 2 kJ/mol

reactant: SP1C=CCC1
product: CC/C=C\P=S
barrier: 261 ± 2 kJ/mol
reaction energy: 50 ± 2 kJ/mol

reactant: SP1C=CCC1
product: S/P=C/C1CC1
barrier: 266 ± 9 kJ/mol
reaction energy: 117 ± 2 kJ/mol

reactant: SP1C=CCC1
product: C/C=C\C=P\S
barrier: 335 ± 2 kJ/mol
reaction energy: 71 ± 2 kJ/mol

reactant: NBC1SP1Br
product: NBS/C=P/Br
barrier: 196 ± 2 kJ/mol
reaction energy: 42 ± 2 kJ/mol

reactant: NBC1SP1Br
product: NBC(Br)P=S
barrier: 206 ± 2 kJ/mol
reaction energy: 81 ± 2 kJ/mol

reactant: NBC1SP1Br
product: N/B=C\SPBr
barrier: 208 ± 2 kJ/mol
reaction energy: 153 ± 2 kJ/mol

reactant: NBC1SP1Br
product: NBP(Br)C=S
barrier: 220 ± 9 kJ/mol
reaction energy: 97 ± 2 kJ/mol

reactant: NBC1SP1Br
product: NB1CSP1Br
barrier: 221 ± 2 kJ/mol
reaction energy: -5 ± 2 kJ/mol

reactant: CPCC1CO1.C[C@H]1C[C@H]1C=O
product: C[C@H]1C[C@H]1COP(C)C[C@H]1CO1
barrier: 293 ± 4 kJ/mol
reaction energy: -91 ± 4 kJ/mol

reactant: NCCNC#CC=O
product: NCCN=C=C=CO
barrier: 203 ± 2 kJ/mol
reaction energy: 17 ± 2 kJ/mol

reactant: CC1(F)OCS1.O=[S+]SN([O-])CO
product: CC1(F)OCOSSN(CO)OS1
barrier: 121 ± 4 kJ/mol
reaction energy: -118 ± 5 kJ/mol

reactant: N#C/N=C(/F)N1COC1
product: C=N/C(F)=N\C#N.C=O
barrier: 172 ± 3 kJ/mol
reaction energy: 53 ± 3 kJ/mol

reactant: C1CB2OC2CO1
product: C=COB1CCO1
barrier: 133 ± 2 kJ/mol
reaction energy: -200 ± 2 kJ/mol

reactant: C1CB2OC2CO1
product: C=COCCB=O
barrier: 138 ± 2 kJ/mol
reaction energy: -151 ± 2 kJ/mol

reactant: C1CB2OC2CO1
product: O=CB1CCOC1
barrier: 243 ± 2 kJ/mol
reaction energy: 34 ± 2 kJ/mol

reactant: C1CB2OC2CO1
product: C=CB1OC1CO
barrier: 274 ± 2 kJ/mol
reaction energy: -17 ± 2 kJ/mol

reactant: C1CB2OC2CO1
product: O=C1BCCOC1
barrier: 335 ± 2 kJ/mol
reaction energy: 42 ± 2 kJ/mol

reactant: CC[C@H]1[C@@H](C)CCS[C@H]1C
product: CCC(CC)C(C)CC=S
barrier: 330 ± 9 kJ/mol
reaction energy: 91 ± 3 kJ/mol

reactant: CC[C@H]1[C@@H](C)CCS[C@H]1C
product: C/C=C(/CC)C(C)CCS
barrier: 333 ± 9 kJ/mol
reaction energy: 88 ± 3 kJ/mol

reactant: O=CSC=S.[C-]#[N+]C(=S)SC
product: [C-]#[N+]C(SC)(SC=O)SC=S
barrier: 126 ± 3 kJ/mol
reaction energy: -35 ± 3 kJ/mol